Calculated reactions and barriers (gas phase, electronic energies; products apart; closed-shell steps only; ±0.6 kcal/mol)

NNC1=C[O:1][CH2:2][CH:3](F)[S:4]1>>F[CH:3]=[CH2:2].NNC(C=[O:1])=[S:4]
broken O1–C2, C3–S4
reaction energy +4.2 kcal/mol   Ea = 44.0 kcal/mol

NN[C:1]1=[CH:2]OCC(F)[S:3]1>>NN[C:1][C@@H:2]1OC[C@H](F)[S:3]1
broken C1–S3; formed C2–S3
reaction energy +24.5 kcal/mol   Ea = 53.0 kcal/mol

N[NH:1]C1=[CH:2]OCC(F)S1>>N/[N:1]=C1\SC(F)CO[CH2:2]1
broken N1–H3; formed C2–H3
reaction energy -12.6 kcal/mol   Ea = 56.7 kcal/mol

NNC1=[CH:1]O[CH2:2][CH:3](F)[S:4]1>>NNC([CH2:1]O/[CH:2]=[CH:3]/F)=[S:4]
broken C2–H5, C3–S4; formed C1–H5
reaction energy +1.5 kcal/mol   Ea = 74.9 kcal/mol

N[NH:1]C1=COCC(F)[S:2]1>>N[N-:1]C1=COCC(F)[SH+:2]1
broken N1–H3; formed S2–H3
reaction energy +70.2 kcal/mol   Ea = 76.7 kcal/mol